Ring closure (ring of 4): 12 computed examples (gas phase, electronic energies; closed-shell steps only; from a machine-learned potential)

(barrier; kcal/mol)
- C=N/C(=N\OC)OC → COC1=NCN1OC: 56.1 ± 0.6
- C=C([SiH3])/C=C/PO → OPC1C=C([SiH3])C1: 43.9 ± 0.5
- C=CC(=C)[O-] → C=C1[CH-]CO1: 61.8 ± 0.3
- C=C(CC)/C(=C\C)C(=O)Br → C=C(CC)C1=C(Br)OC1C: 54.5 ± 0.7
- C/C=C(/C=C=O)CC → CCC1=CC(=O)C1C: 27.8 ± 0.3
- C=C/C(C)=C(/F)OC=S → CC1=CCC1(F)OC=S: 45.2 ± 0.7
- C=C(Cl)/C(OC)=C(/C)F → COC1=C(Cl)CC1(C)F: 42.4 ± 0.6
- ClC1=C=NCC=N1 → ClC1=NC2CN=C12: 56.6 ± 0.5
- C=C1CC=C(F)C1=C → FC1=CCC2=C1CC2: 57.2 ± 0.6
- C=C/N=C(/C)S → CC1(S)CC=N1: 50.9 ± 0.4
- C=N/C(=C/C)N=C(C)C → C=NC1=NC(C)(C)C1C: 45.2 ± 0.6
- C=CC(=C)[O-] → [O-]C1=CCC1: 44.4 ± 0.2